Lowest calculated barriers found (gas phase, electronic energies; reactants and products apart; closed-shell steps only; machine-learned potential)

**C[C@H](C=N)[C@H](CN)CP**
  C[C@H]1[C@H](CN)CP[C@@H]1N   energy change -74 ± 3 kJ/mol   activation energy 203 ± 9 kJ/mol
  C/C(=C\N)C(CN)CP   energy change 0 ± 3 kJ/mol   activation energy 301 ± 3 kJ/mol  ([1,3] hydrogen shift)
  C=CC(CN)CP.C=N   energy change 120 ± 3 kJ/mol   activation energy 336 ± 9 kJ/mol


**C=CC(N=C=O)OC(F)(F)F**
  O=C(F)F.O=C=N/C=C/CF   energy change 42 ± 3 kJ/mol   activation energy 208 ± 3 kJ/mol
  C=C[C]OC(F)(F)F.N=C=O   energy change 257 ± 3 kJ/mol   activation energy 286 ± 3 kJ/mol  (loss of isocyanic acid)
  O=C1CCC(OC(F)(F)F)=N1   energy change -70 ± 3 kJ/mol   activation energy 294 ± 3 kJ/mol
  OC1=NC(OC(F)(F)F)C=C1   energy change -12 ± 3 kJ/mol   activation energy 341 ± 3 kJ/mol
  O=C1C=CC(OC(F)(F)F)N1   energy change -68 ± 3 kJ/mol   activation energy 341 ± 3 kJ/mol
  C#C.O=C/N=C\OC(F)(F)F   energy change 224 ± 3 kJ/mol   activation energy 354 ± 3 kJ/mol  (loss of acetylene)
  C=C/C(=N\[C]O)OC(F)(F)F   energy change 208 ± 3 kJ/mol   activation energy 368 ± 3 kJ/mol  ([1,4] hydrogen shift)
  C=CC(=N)OC(F)(F)F.[C-]#[O+]   energy change 39 ± 3 kJ/mol   activation energy 378 ± 3 kJ/mol  (loss of carbon monoxide)


**C=C(CBr)C(=O)[SiH2]N**
  C/C(CBr)=C1/O[SiH]1N   energy change -45 ± 2 kJ/mol   activation energy 192 ± 2 kJ/mol
  N[SiH2]C1(O)C/C1=C/Br   energy change 116 ± 2 kJ/mol   activation energy 264 ± 9 kJ/mol
  CC(=C=O)CBr.N=[SiH2]   energy change 211 ± 2 kJ/mol   activation energy 279 ± 2 kJ/mol
  CC1(CBr)N[SiH2]C1=O   energy change 21 ± 2 kJ/mol   activation energy 327 ± 2 kJ/mol


**CSNNS.N=C(C=O)CCl**
  CSN(NS)C(O)C(=N)CCl   energy change -63 ± 3 kJ/mol   activation energy 123 ± 3 kJ/mol  (addition)
  CSNNSC(O)C(=N)CCl   energy change -72 ± 3 kJ/mol   activation energy 136 ± 3 kJ/mol  (addition)
  CSNNSNC(C=O)CCl   energy change -59 ± 3 kJ/mol   activation energy 175 ± 3 kJ/mol  (addition)


**C=NOC(C)(N)C(=O)F**
  C=NOC(C)=N.F.[C-]#[O+]   energy change 76 ± 3 kJ/mol   activation energy 206 ± 3 kJ/mol
  CC(=N)C(=O)F.CN=O   energy change 120 ± 3 kJ/mol   activation energy 213 ± 3 kJ/mol
  C/C(N)=C(/F)OCN=O   energy change 175 ± 3 kJ/mol   activation energy 215 ± 3 kJ/mol  ([3,3] sigmatropic shift)
  C=C(N)C(=O)F.CN=O   energy change 119 ± 3 kJ/mol   activation energy 223 ± 3 kJ/mol
  C/C(N)=C(\F)OCN=O   energy change 174 ± 3 kJ/mol   activation energy 248 ± 3 kJ/mol  ([3,3] sigmatropic shift)


**C=C(O)C/C=C/Br**
  C=C=O.C=CCBr   energy change 66 ± 2 kJ/mol   activation energy 197 ± 2 kJ/mol  (loss of ketene)
  CC(=O)C/C=C/Br   energy change -46 ± 2 kJ/mol   activation energy 246 ± 2 kJ/mol  ([1,3] hydrogen shift)
  O[C@]12C[C@@H](Br)[C@H]1C2   energy change 53 ± 2 kJ/mol   activation energy 247 ± 2 kJ/mol
  O[C@H]1C=C[C@@H](Br)C1   energy change -69 ± 2 kJ/mol   activation energy 299 ± 2 kJ/mol
  Br.C#CCC(=C)O   energy change 128 ± 2 kJ/mol   activation energy 307 ± 2 kJ/mol  (loss of hydrogen bromide)
  C#CBr.C=C(C)O   energy change 180 ± 2 kJ/mol   activation energy 312 ± 2 kJ/mol